Easiest reactions found, calculated (gas phase, no zero-point energy; reactants and products apart; machine-learned potential)

{"reactant": "N[C@H](O)[C@@H]1CPC1=O", "reactions_kj_mol": [{"product": "N/C=C/CP=C=O.O", "barrier": 144, "reaction_energy": 47, "error": 2, "type": "loss of water"}, {"product": "N.O=CC1CPC1=O", "barrier": 166, "reaction_energy": 56, "error": 2, "type": "loss of ammonia"}, {"product": "N=CO.OC1=CCP1", "barrier": 169, "reaction_energy": 110, "error": 2}, {"product": "N=C[C@@H]1CP(O)[C@@H]1O", "barrier": 211, "reaction_energy": -36, "error": 3}, {"product": "N/C=C1\\CPC1=O.O", "barrier": 230, "reaction_energy": 38, "error": 3, "type": "loss of water"}, {"product": "C=CC(N)O.O=C=P", "barrier": 231, "reaction_energy": 93, "error": 3, "type": "retro-[2+2] cycloaddition"}, {"product": "N=CC1CPC1=O.O", "barrier": 235, "reaction_energy": 63, "error": 2, "type": "loss of water"}, {"product": "NC(O)C(=C=O)CP", "barrier": 270, "reaction_energy": 53, "error": 2}, {"product": "N[C@H](O)[C@@H]1CP=C1O", "barrier": 284, "reaction_energy": 21, "error": 3, "type": "[1,3] hydrogen shift"}]}

* * *

{"reactant": "C=CNC(C)C(=C)C", "reactions_kj_mol": [{"product": "C/C=C(/C)CCC=N", "barrier": 159, "reaction_energy": -26, "error": 2, "type": "[3,3] sigmatropic shift"}, {"product": "C/C=C(\\C)CCC=N", "barrier": 178, "reaction_energy": -23, "error": 3, "type": "[3,3] sigmatropic shift"}, {"product": "C=C(C)C(C)/N=C/C", "barrier": 267, "reaction_energy": -21, "error": 2, "type": "[1,3] hydrogen shift"}, {"product": "C=C1C[C@H](C)N[C@H]1C", "barrier": 281, "reaction_energy": -55, "error": 9}]}

* * *

{"reactant": "C=C1SC1C#COC", "reactions_kj_mol": [{"product": "COC#CC1CC1=S", "barrier": 123, "reaction_energy": 38, "error": 2, "type": "[1,3] shift of a group"}, {"product": "C=C1C=C=C(OC)S1", "barrier": 151, "reaction_energy": -36, "error": 2, "type": "[1,3] shift of a group"}, {"product": "C=[C-]/[S+]=C\\C#COC", "barrier": 203, "reaction_energy": 163, "error": 2, "type": "ring opening"}, {"product": "COC1=C=CC(=S)C1", "barrier": 250, "reaction_energy": -27, "error": 9, "type": "[3,3] sigmatropic shift"}, {"product": "C=C=C(S)C#COC", "barrier": 277, "reaction_energy": 28, "error": 9}, {"product": "C=CC(=S)C#COC", "barrier": 338, "reaction_energy": -61, "error": 2}]}

* * *

{"reactant": "CC(O)OC(C)(C)F", "reactions_kj_mol": [{"product": "CC(C)(O)F.CC=O", "barrier": 201, "reaction_energy": 48, "error": 2, "type": "loss of acetaldehyde"}, {"product": "C=C(C)OC(C)O.F", "barrier": 222, "reaction_energy": 85, "error": 2, "type": "loss of hydrogen fluoride"}, {"product": "C=CO.CC(C)(O)F", "barrier": 269, "reaction_energy": 87, "error": 2}, {"product": "C=COC(C)(C)F.O", "barrier": 307, "reaction_energy": 87, "error": 2, "type": "loss of water"}, {"product": "C=C(C)F.CC(O)O", "barrier": 311, "reaction_energy": 103, "error": 2}, {"product": "C.CC(C)(F)OC=O", "barrier": 378, "reaction_energy": 14, "error": 2, "type": "loss of methane"}, {"product": "CC(=O)O.CC(C)F", "barrier": 401, "reaction_energy": -16, "error": 9, "type": "loss of acetic acid"}]}

* * *

{"reactant": "O=C=C(CF)C1(O)CNN1", "reactions_kj_mol": [{"product": "NNCC(=O)C(=C=O)CF", "barrier": 146, "reaction_energy": -84, "error": 3}, {"product": "O=C1CNN1.O=C=CCF", "barrier": 219, "reaction_energy": 12, "error": 3}, {"product": "OC1=C(CF)C2(O)CN1N2", "barrier": 240, "reaction_energy": 75, "error": 3}, {"product": "O.O=C=C(CF)C1=NNC1", "barrier": 241, "reaction_energy": 37, "error": 3, "type": "loss of water"}, {"product": "CN[NH+]1C(=O)C(CF)=C1[O-]", "barrier": 266, "reaction_energy": -67, "error": 3}]}

* * *

{"reactant": "N=C=C=CN=N.NC1=CCP1N", "reactions_kj_mol": [{"product": "N=C=C1C=NN[C@]2(N)[C@H]1CP2N", "barrier": 30, "reaction_energy": -264, "error": 4, "type": "[4+2] cycloaddition"}, {"product": "N=C=C[C@H](N=N)[C@@]1(N)C=CP1N", "barrier": 119, "reaction_energy": -128, "error": 4, "type": "addition"}]}

* * *

{"reactant": "CN1COCOC1(F)Cl", "reactions_kj_mol": [{"product": "C=O.C=[N+](C)C([O-])(F)Cl", "barrier": 140, "reaction_energy": 135, "error": 3, "type": "retro-[4+2] cycloaddition"}, {"product": "C/N=C(/F)Cl.C=O.C=O", "barrier": 235, "reaction_energy": 182, "error": 3}]}

* * *

{"reactant": "C=C[C@]1(O)C=C[C@@]1(C)S", "reactions_kj_mol": [{"product": "C=C/C(O)=C\\C=C(\\C)S", "barrier": 102, "reaction_energy": -66, "error": 3, "type": "ring opening"}, {"product": "C=C/C(O)=C/C=C(\\C)S", "barrier": 136, "reaction_energy": -71, "error": 3, "type": "ring opening"}, {"product": "C=C(S)/C=C\\C(O)=C\\C", "barrier": 200, "reaction_energy": -38, "error": 3}, {"product": "C=C[C@]1(O)C[C@H]2S[C@]21C", "barrier": 222, "reaction_energy": -32, "error": 3}]}